Calculated reactions, lowest barriers found (gas phase, no zero-point energy; products apart, ions in contact; closed-shell steps only; ±0.7 kcal/mol)

Start: N#CC1CC(=N)C(=O)O[SiH2]1

| product | barrier (kcal/mol) | reaction energy (kcal/mol) | kind |
|---|---|---|---|
| N#C[C@@H]1C[C@]2(NC2=O)O[SiH2]1 | 73.2 | +34.7 |  |
| N#CC1CC(=N)O[SiH2]1.[C-]#[O+] | 73.3 | +8.9 | loss of carbon monoxide |
| N#CC1C=C(N)C(=O)O[SiH2]1 | 90.4 | -3.0 | [1,3] hydrogen shift |
| N=C=C1CC(=N)C(=O)O[SiH2]1 | 91.7 | +18.9 |  |
| CC(C#N)[SiH2]OC(=O)C#N | 107.0 | +6.1 |  |

Start: CNC1(Br)CCCO1

| product | barrier (kcal/mol) | reaction energy (kcal/mol) | kind |
|---|---|---|---|
| C/[NH+]=C1\CCCO1.[Br-] | 8.6 | +3.8 | dissociation |
| CNC(=O)CCCBr | 44.8 | -14.3 |  |
| C/N=C(\Br)CCCO | 60.2 | +9.5 |  |
| CBr.N=C1CCCO1 | 67.6 | +10.8 | loss of bromomethane |